Computed reactions, easiest found (gas phase, no zero-point energy; reactants and products apart; closed-shell steps only; machine-learned potential)

Reactant: C=CC(N/C=C/C(C)C)C(N)=O
Product: CC(C)C(C=N)C/C=C/C(N)=O
Reaction energy: -7 ± 1 kcal/mol
Barrier: 44 ± 1 kcal/mol

Reactant: C=CC(N/C=C/C(C)C)C(N)=O
Product: C/C=C/N/C=C/C(C)C.N=C=O
Reaction energy: +14 ± 1 kcal/mol
Barrier: 56 ± 1 kcal/mol

Reactant: C=CC(N/C=C/C(C)C)C(N)=O
Product: C=CC(/N=C/CC(C)C)C(N)=O
Reaction energy: -4 ± 1 kcal/mol
Barrier: 68 ± 1 kcal/mol


Reactant: C#CC1(N)CN1.CC([SiH3])C=O
Product: C#C[C@@]1(N[C@@H](O)[C@H](C)[SiH3])CN1
Reaction energy: -12 ± 1 kcal/mol
Barrier: 29 ± 1 kcal/mol

Reactant: C#CC1(N)CN1.CC([SiH3])C=O
Product: C=C(C[C@@H]([SiH3])C=O)[C@]1(N)CN1
Reaction energy: -38 ± 1 kcal/mol
Barrier: 76 ± 1 kcal/mol


Reactant: C[C@@H]1CNC[C@](C)(O)O1
Product: CC(=O)CNCC(C)O
Reaction energy: +5 ± 1 kcal/mol
Barrier: 44 ± 1 kcal/mol

Reactant: C[C@@H]1CNC[C@](C)(O)O1
Product: CC1=CNCC(C)O1.O
Reaction energy: +13 ± 1 kcal/mol
Barrier: 66 ± 1 kcal/mol

Reactant: C[C@@H]1CNC[C@](C)(O)O1
Product: C=C1CNCC(C)O1.O
Reaction energy: +20 ± 1 kcal/mol
Barrier: 66 ± 1 kcal/mol

Reactant: C[C@@H]1CNC[C@](C)(O)O1
Product: C=CCNCC(C)(O)O
Reaction energy: +11 ± 1 kcal/mol
Barrier: 72 ± 1 kcal/mol

Reactant: C[C@@H]1CNC[C@](C)(O)O1
Product: C/C=C/NCC(C)(O)O
Reaction energy: +5 ± 1 kcal/mol
Barrier: 80 ± 1 kcal/mol


Reactant: C=C=C(N=C)OC[SiH2]S
Product: C=CC1(N=C)OC[SiH2]S1
Reaction energy: -26 ± 1 kcal/mol
Barrier: 25 ± 1 kcal/mol

Reactant: C=C=C(N=C)OC[SiH2]S
Product: C=C[C@@]1(N=C)OC[Si@@H]1S
Reaction energy: -21 ± 1 kcal/mol
Barrier: 39 ± 2 kcal/mol

Reactant: C=C=C(N=C)OC[SiH2]S
Product: C=C1/C(=N\C)OC[SiH]1S
Reaction energy: -41 ± 1 kcal/mol
Barrier: 43 ± 1 kcal/mol

Reactant: C=C=C(N=C)OC[SiH2]S
Product: C=C1/C(=N/C)OC[SiH]1S
Reaction energy: -47 ± 1 kcal/mol
Barrier: 46 ± 1 kcal/mol

Reactant: C=C=C(N=C)OC[SiH2]S
Product: C=N[C-]1[OH+]C[SiH2]SC1=C
Reaction energy: +37 ± 1 kcal/mol
Barrier: 47 ± 1 kcal/mol

Reactant: C=C=C(N=C)OC[SiH2]S
Product: C=NC#CC.O=C[SiH2]S
Reaction energy: +16 ± 1 kcal/mol
Barrier: 49 ± 1 kcal/mol

Reactant: C=C=C(N=C)OC[SiH2]S
Product: C#N.CC#COC[SiH2]S
Reaction energy: +12 ± 1 kcal/mol
Barrier: 50 ± 1 kcal/mol


Reactant: [SiH3][C@@H]1[C@@H](Br)[C@H](P)C[C@@H]1S
Product: Br.[SiH3][C@@H]1C=C(P)C[C@@H]1S
Reaction energy: +17 ± 1 kcal/mol
Barrier: 44 ± 1 kcal/mol

Reactant: [SiH3][C@@H]1[C@@H](Br)[C@H](P)C[C@@H]1S
Product: Br.[SiH3]C1=C[C@H](P)C[C@@H]1S
Reaction energy: +15 ± 1 kcal/mol
Barrier: 44 ± 1 kcal/mol

Reactant: [SiH3][C@@H]1[C@@H](Br)[C@H](P)C[C@@H]1S
Product: S.[SiH3][C@H]1C=C[C@@H](P)[C@@H]1Br
Reaction energy: +18 ± 1 kcal/mol
Barrier: 63 ± 1 kcal/mol

Reactant: [SiH3][C@@H]1[C@@H](Br)[C@H](P)C[C@@H]1S
Product: C[C@@H](P)[C@H](Br)[C@@H]([SiH3])C=S
Reaction energy: +15 ± 1 kcal/mol
Barrier: 75 ± 1 kcal/mol


Reactant: C[C@@H](F)C[C@@H](O)CF
Product: C=CCC(O)CF.F
Reaction energy: +18 ± 1 kcal/mol
Barrier: 57 ± 1 kcal/mol

Reactant: C[C@@H](F)C[C@@H](O)CF
Product: C=C(O)CC(C)F.F
Reaction energy: +10 ± 1 kcal/mol
Barrier: 67 ± 1 kcal/mol

Reactant: C[C@@H](F)C[C@@H](O)CF
Product: CC(F)/C=C\CF.O
Reaction energy: +19 ± 1 kcal/mol
Barrier: 75 ± 1 kcal/mol

Reactant: C[C@@H](F)C[C@@H](O)CF
Product: CC(F)/C=C/CF.O
Reaction energy: +16 ± 1 kcal/mol
Barrier: 75 ± 1 kcal/mol

Reactant: C[C@@H](F)C[C@@H](O)CF
Product: CC(F)C/C=C\F.O
Reaction energy: +15 ± 1 kcal/mol
Barrier: 77 ± 1 kcal/mol

Reactant: C[C@@H](F)C[C@@H](O)CF
Product: CC(F)C/C=C/F.O
Reaction energy: +15 ± 1 kcal/mol
Barrier: 78 ± 1 kcal/mol

Reactant: C[C@@H](F)C[C@@H](O)CF
Product: CC(C)F.O=CCF
Reaction energy: +18 ± 1 kcal/mol
Barrier: 99 ± 1 kcal/mol

Reactant: C[C@@H](F)C[C@@H](O)CF
Product: CC(F)CC=O.CF
Reaction energy: +18 ± 1 kcal/mol
Barrier: 109 ± 1 kcal/mol